Easiest reactions found, calculated (gas phase, electronic energies; reactants and products apart; closed-shell steps only; from a machine-learned potential)

**CC(C)C(C)OP(C)C**

| product | barrier (kJ/mol) | reaction energy (kJ/mol) | kind |
|---|---|---|---|
| C=PC.CC(C)C(C)O | 265 ± 3 | +169 ± 3 |  |
| CC=C(C)C.CP(C)O | 271 ± 3 | +59 ± 3 |  |
| C=CC(C)C.CP(C)O | 274 ± 3 | +72 ± 3 |  |
| C.C=POC(C)C(C)C | 392 ± 3 | +102 ± 3 | loss of methane |
| C=COP(C)C.CCC | 487 ± 3 | +107 ± 3 |  |

* * *

**C[Si]1(O)CCOC1**

| product | barrier (kJ/mol) | reaction energy (kJ/mol) | kind |
|---|---|---|---|
| C=C.C[Si]1(O)CO1 | 251 ± 2 | +95 ± 2 | loss of ethylene |
| CCOC[Si](C)=O | 267 ± 2 | +137 ± 2 |  |
| COCC[Si](C)=O | 268 ± 2 | +125 ± 2 |  |
| C.O=[Si]1CCOC1 | 278 ± 2 | +171 ± 2 | loss of methane |
| C=C[Si](C)(O)CO | 302 ± 2 | +38 ± 2 |  |
| C[Si](C)(O)CC=O | 332 ± 9 | -60 ± 2 |  |
| C=[Si](O)CCOC | 366 ± 2 | +186 ± 2 |  |

* * *

**C=C(O)/N=C\Cl.C=C1NC1(F)F**

| product | barrier (kJ/mol) | reaction energy (kJ/mol) | kind |
|---|---|---|---|
| CC(O)(CC1=NC1(F)F)/N=C\Cl | 96 ± 4 | -148 ± 4 | addition |
| OC1=N[C@H](Cl)C[C@@]2(C1)NC2(F)F | 126 ± 4 | -285 ± 4 | [4+2] cycloaddition |
| OC1=N[C@H](Cl)[C@]2(CC1)NC2(F)F | 136 ± 4 | -285 ± 4 | [4+2] cycloaddition |